Calculated start, saddle point and product (electronic energies, gas phase; ±4 kJ/mol)

CC(=O)NCC(=O)C(O)OC(F)(F)F → CC(=O)N/C=C(\O)C(O)OC(F)(F)F

Reactant (Å):
C 1.1 -0.5 1.5
O 0.3 -1.5 2.0
C 0.3 0.3 0.4
O 0.4 1.5 0.4
C -0.5 -0.5 -0.6
O 2.2 -1.0 0.8
C 3.3 -1.2 1.5
F 3.8 -0.1 1.9
F 3.1 -1.9 2.6
F 4.2 -1.9 0.8
N -1.1 0.3 -1.5
C -2.4 0.8 -1.2
C -2.9 1.9 -2.2
O -3.0 0.5 -0.3
H 1.4 0.2 2.3
H 0.7 -1.9 2.7
H -1.2 -1.1 -0.0
H 0.2 -1.2 -1.0
H -0.6 0.8 -2.2
H -2.8 2.9 -1.7
H -2.3 1.9 -3.1
H -3.9 1.7 -2.4

Transition state (Å), 136 kJ/mol above it:
C 1.2 -0.7 1.3
O 0.5 -1.9 1.6
C 0.4 0.1 0.3
O 0.7 1.3 0.2
C -0.7 -0.5 -0.4
O 2.4 -1.0 0.7
C 3.5 -1.0 1.5
F 3.8 0.1 2.1
F 3.3 -1.9 2.5
F 4.6 -1.4 0.8
N -1.2 0.3 -1.5
C -2.3 0.9 -1.2
C -2.9 1.9 -2.1
O -2.9 0.6 -0.1
H 1.4 -0.1 2.2
H 1.0 -2.4 2.3
H -2.1 -0.1 0.3
H -0.6 -1.6 -0.6
H -0.6 0.6 -2.2
H -3.0 2.9 -1.6
H -2.3 2.0 -3.0
H -3.9 1.6 -2.4

Product (Å), at 7 kJ/mol:
C 1.0 -1.1 1.3
O 0.7 -2.4 0.9
C 0.2 -0.1 0.4
O 0.3 1.1 0.8
C -0.5 -0.6 -0.6
O 2.3 -0.7 1.1
C 3.1 -0.9 2.2
F 2.8 -0.0 3.1
F 3.0 -2.1 2.7
F 4.4 -0.7 1.8
N -1.3 0.2 -1.6
C -1.9 1.3 -1.4
C -2.7 1.9 -2.5
O -1.9 2.0 -0.3
H 0.7 -0.9 2.3
H 1.2 -2.9 1.5
H -0.5 1.6 0.5
H -0.5 -1.6 -0.8
H -1.4 -0.3 -2.5
H -2.4 2.9 -2.7
H -2.6 1.3 -3.4
H -3.8 1.9 -2.3

Bond lengths, start to saddle to product (Å; atoms in order): C5-H17 1.09, 1.63, 2.50; O4-H17 3.08, 3.06, 0.98